Easiest reactions found, calculated (electronic energies, gas phase; reactants and products apart; closed-shell steps only; machine-learned potential)

Start: CBC.CO/C=C/O

| product | barrier (kJ/mol) | reaction energy (kJ/mol) |
|---|---|---|
| COC(CO)B(C)C | 16 ± 2 | -135 ± 2 |
| COC(C=O)B(C)C.[H][H] | 52 ± 2 | -30 ± 2 |
| CO[C]C([OH2+])[BH-](C)C | 259 ± 2 | 243 ± 2 |
| C=CO.COB(C)C | 284 ± 3 | -223 ± 2 |

Start: C=C/C(B(C)N=C)=C(\C)N

| product | barrier (kJ/mol) | reaction energy (kJ/mol) |
|---|---|---|
| C=NB(C)/C(=C/C)C(=C)N | 157 ± 3 | 3 ± 3 |
| C=NB(C)C1=CCC1(C)N | 160 ± 3 | 45 ± 3 |

Start: CCNN(C)C(=O)O

| product | barrier (kJ/mol) | reaction energy (kJ/mol) |
|---|---|---|
| CCNNC.O=C=O | 177 ± 2 | 26 ± 2 |
| CC=N.CN=C(O)O | 243 ± 2 | 49 ± 2 |
| [CH2-]N([NH2+]CC)C(=O)O | 286 ± 2 | 281 ± 2 |
| CN1NCCC1(O)O | 339 ± 2 | 66 ± 2 |

Start: C=P.O/C=C/Cc1ccccc1

| product | barrier (kJ/mol) | reaction energy (kJ/mol) |
|---|---|---|
| CPC(C=O)Cc1ccccc1 | 43 ± 4 | -166 ± 4 |

Start: O=C1N[C@@H]2SN[C@@H]2CO1

| product | barrier (kJ/mol) | reaction energy (kJ/mol) |
|---|---|---|
| O=C1[NH+]=CC(N[S-])CO1 | 201 ± 9 | 102 ± 3 |
| OC1=N[C@@H]2SN[C@@H]2CO1 | 203 ± 3 | 56 ± 3 |
| O[C@]12N[C@@H]3SN1[C@@H]3CO2 | 317 ± 3 | 113 ± 3 |
| O=C=N[C@@H]1SN[C@@H]1CO | 325 ± 3 | 65 ± 3 |

Start: CS[C@@H]1CN=C(C)S[C@@H]1C

| product | barrier (kJ/mol) | reaction energy (kJ/mol) |
|---|---|---|
| C/C=C\SC.C=NC(C)=S | 233 ± 3 | 181 ± 3 |
| C=CC(CNC(C)=S)SC | 265 ± 3 | 45 ± 3 |
| C=C=NC[C@@H](SC)[C@@H](C)S | 274 ± 3 | 143 ± 3 |
| C=C1NC[C@@H](SC)[C@@H](C)S1 | 285 ± 3 | 50 ± 3 |
| C=CC(C/N=C(/C)S)SC | 299 ± 3 | 96 ± 3 |
| C=NC(C)S/C(C)=C\SC | 372 ± 3 | 110 ± 3 |

Start: F.O/C=C/OC(F)(F)F

| product | barrier (kJ/mol) | reaction energy (kJ/mol) |
|---|---|---|
| OCC(F)OC(F)(F)F | 220 ± 3 | -81 ± 3 |
| F/C=C/OC(F)(F)F.O | 280 ± 3 | 20 ± 3 |
| O/C=C/F.OC(F)(F)F | 299 ± 3 | 14 ± 3 |

Start: C=C/N=N\CNS

| product | barrier (kJ/mol) | reaction energy (kJ/mol) |
|---|---|---|
| C=C/N=[NH+]\CN[S-] | 141 ± 9 | 61 ± 9 |
| C/C=N/N=C/NS | 260 ± 2 | -107 ± 2 |
| CC1N=NCN1S | 288 ± 2 | -103 ± 2 |

Start: CC(=O)/C=C/O.O

| product | barrier (kJ/mol) | reaction energy (kJ/mol) |
|---|---|---|
| C/C(O)=C/C(O)O | 88 ± 1 | -33 ± 1 |
| CC(O)(O)/C=C/O | 162 ± 1 | -15 ± 1 |
| CC(=O)CC(O)O | 174 ± 1 | -72 ± 1 |

Start: C/C=C(\NO)C(O)S

| product | barrier (kJ/mol) | reaction energy (kJ/mol) |
|---|---|---|
| C/C=C(/C=S)NO.O | 158 ± 2 | 23 ± 2 |
| C=CC(=N)C(O)S.O | 178 ± 9 | -117 ± 2 |
| C[C@@H](O)C(=N)[C@@H](O)S | 182 ± 9 | -169 ± 2 |
| C/C=C(/C=O)NO.S | 190 ± 2 | 32 ± 2 |
| CC[C@@]1([C@@H](O)S)NO1 | 292 ± 2 | 2 ± 2 |

Start: O/C=C/CO.[SiH4]

| product | barrier (kJ/mol) | reaction energy (kJ/mol) |
|---|---|---|
| O/C=C/CO[SiH3].[H][H] | 155 ± 2 | -65 ± 2 |
| OC/C=C/O[SiH3].[H][H] | 182 ± 2 | -65 ± 2 |
| OCC([SiH3])CO | 245 ± 2 | -110 ± 2 |

Start: CCC(N)(NCN)C(C)(C)N

| product | barrier (kJ/mol) | reaction energy (kJ/mol) |
|---|---|---|
| CCC(=N)C(C)(C)N.NCN | 242 ± 3 | 42 ± 3 |
| CC(C)N.CC/C(N)=N/CN | 353 ± 3 | 21 ± 3 |